[1,3] hydrogen shift, calculated barrier and reaction energy (gas phase, electronic energies; closed-shell steps only; ±0.6 kcal/mol)

barrier, reaction energy in kcal/mol
CN1CN(C)C(S)=C=N1 → CN1CN(C)C(=S)C=N1: 6.9, -60.3
CC(C)(BO)C/N=N/S → CC(C)(BO)/C=N/NS: 65.2, +1.8
C=C(O)O/C(=C/C)CF → C/C=C(\CF)OC(C)=O: 49.7, -25.2
C/C(Br)=C(/N)F → CC(Br)C(=N)F: 65.8, -8.2
CC(C)NC(C)(O)[SiH3] → [CH2-]C(O)([SiH3])[NH2+]C(C)C: 65.2, +59.4
CS/C(=C\OC(N)S)C(=O)Cl → CS/C(=C\OC([NH3+])[S-])C(=O)Cl: 33.8, +18.4
CN1CN=C(O)CO1 → CN1CNC(=O)CO1: 39.5, -8.2